Addition: 6 computed examples (gas phase, electronic energies; relative to separate molecules; closed-shell steps only; machine-learned potential)

barrier, reaction energy in kcal/mol
[SiH3]CS.c1ccncc1 | SC[SiH2]C1C=CCC=N1 | 42.4 ± 0.7 | 1.7 ± 0.7
C=CC(=C)C.CP(C)CS | C/C=C(/C)CCP(C)CS | 57.1 ± 2.1 | -19.4 ± 0.7
C=C(S)C1=NC1.CC(Cl)=C1CC1 | C=C(SC1(C(C)Cl)CC1)C1=NC1 | 49.2 ± 2.2 | -32.8 ± 0.8
O=CO.SCc1ccncc1 | O=COC1CC(CS)=CC=N1 | 49.8 ± 0.8 | 13.9 ± 0.8
C=C/C=C/OC.CS(=O)(=O)CS | COC=C=CCS(C)(=O)(O)CS | 93.6 ± 0.9 | 74.1 ± 0.8
C=P.CCS | CCSCP | 45.9 ± 0.3 | -23.4 ± 0.3